Calculated reactions, lowest barriers found (gas phase, electronic energies; products apart; closed-shell steps only)

**O/C(=C/[C@@H]1CO1)C[C@@H]1CO1**
1. O=CC/C=C(/O)CC1CO1; activation energy 48.7 ± 2.0 kcal/mol, energy change -22.4 ± 0.4 kcal/mol
2. O=C/C=C\[C@H](O)C[C@@H]1CO1; activation energy 49.6 ± 0.4 kcal/mol, energy change -16.8 ± 0.4 kcal/mol
3. O=C(/C=C\CO)CC1CO1; activation energy 57.1 ± 0.4 kcal/mol, energy change -20.4 ± 0.4 kcal/mol
4. O=C/C=C\[C@@H](O)C[C@@H]1CO1; activation energy 59.4 ± 2.0 kcal/mol, energy change -19.4 ± 0.4 kcal/mol
5. O=C(C[C@@H]1CO1)C[C@@H]1CO1; activation energy 60.9 ± 0.5 kcal/mol, energy change -8.9 ± 0.4 kcal/mol  ([1,3] hydrogen shift)
6. OC/C=C/C(O)=C\C1CO1; activation energy 61.1 ± 0.4 kcal/mol, energy change -10.7 ± 0.4 kcal/mol

---

**CP(C)/C=C(\O)CCF**
1. C.C/P=C/C(=O)CCF; activation energy 56.6 ± 0.6 kcal/mol, energy change +18.6 ± 0.6 kcal/mol  (loss of methane)
2. C.C/P=C\C(=O)CCF; activation energy 56.7 ± 0.6 kcal/mol, energy change +19.4 ± 0.6 kcal/mol  (loss of methane)
3. CP(C)CC(=O)CCF; activation energy 62.5 ± 0.7 kcal/mol, energy change -6.6 ± 0.6 kcal/mol  ([1,3] hydrogen shift)
4. C=C/C(O)=C/P(C)C.F; activation energy 63.3 ± 0.7 kcal/mol, energy change +10.3 ± 0.6 kcal/mol  (loss of hydrogen fluoride)
5. CP(C)C=C=CCF.O; activation energy 83.4 ± 0.6 kcal/mol, energy change +32.8 ± 0.6 kcal/mol  (loss of water)
6. CCF.CP(C)C=C=O; activation energy 95.0 ± 0.6 kcal/mol, energy change +16.0 ± 0.6 kcal/mol

---

**C#CC/C(O)=C/[N+](=O)[O-]**
1. C#CCC(=O)/C=[N+](/[O-])O; activation energy 5.8 ± 0.6 kcal/mol, energy change +4.7 ± 0.6 kcal/mol  ([1,5] hydrogen shift)
2. C#CCC1(O)C=[N+]([O-])O1; activation energy 52.1 ± 0.6 kcal/mol, energy change +25.2 ± 0.6 kcal/mol  (ring closure (ring of 4))
3. C#CCC(O)=C=[N+]([O-])O; activation energy 65.8 ± 0.6 kcal/mol, energy change +48.2 ± 0.6 kcal/mol  ([1,3] hydrogen shift)
4. C#CC/C(O)=C/ON=O; activation energy 73.0 ± 0.7 kcal/mol, energy change +9.3 ± 0.6 kcal/mol  ([1,2] shift of a group)

---

**CCC/C(O)=C\S**
1. CCCC(=O)CS; activation energy 55.0 ± 0.5 kcal/mol, energy change -9.9 ± 0.5 kcal/mol  ([1,3] hydrogen shift)
2. CC/C=C(\O)C=S.[H][H]; activation energy 55.6 ± 0.5 kcal/mol, energy change +25.4 ± 0.5 kcal/mol  (loss of hydrogen)
3. CCCC(O)C=S; activation energy 63.8 ± 0.5 kcal/mol, energy change +2.0 ± 0.5 kcal/mol  ([1,3] hydrogen shift)
4. C=C(O)C=S.CC; activation energy 69.3 ± 0.5 kcal/mol, energy change +15.1 ± 0.5 kcal/mol  (loss of ethane)
5. CCC=C=CS.O; activation energy 87.2 ± 0.5 kcal/mol, energy change +29.2 ± 0.5 kcal/mol  (loss of water)
6. CCC.O=C=CS; activation energy 89.5 ± 0.5 kcal/mol, energy change +18.8 ± 0.5 kcal/mol

---

**N#CCC/C(O)=C/F**
1. C=C=NC(F)C(=C)O; activation energy 57.8 ± 0.6 kcal/mol, energy change +27.9 ± 0.6 kcal/mol  ([3,3] sigmatropic shift)
2. N=C1CC/C(=C/F)O1; activation energy 65.9 ± 0.6 kcal/mol, energy change +1.8 ± 0.6 kcal/mol
3. N=C1CCC(=O)C1F; activation energy 66.0 ± 0.6 kcal/mol, energy change -5.1 ± 0.6 kcal/mol
4. F.N#CCCC=C=O; activation energy 66.6 ± 0.6 kcal/mol, energy change +5.7 ± 0.6 kcal/mol  (loss of hydrogen fluoride)
5. N#C[C@@H]1C[C@@]1(O)CF; activation energy 71.6 ± 0.6 kcal/mol, energy change +9.7 ± 0.6 kcal/mol
6. O/C(=C\F)CC1C=N1; activation energy 89.0 ± 2.1 kcal/mol, energy change +44.0 ± 0.6 kcal/mol

---

**CC/C=C(\O)CC(C)C**
1. C=C(O)CCC.C=CC; activation energy 61.6 ± 0.4 kcal/mol, energy change +25.1 ± 0.4 kcal/mol  (loss of propene)
2. CCCC(=O)CC(C)C; activation energy 62.2 ± 0.4 kcal/mol, energy change -10.6 ± 0.4 kcal/mol  ([1,3] hydrogen shift)
3. C.C=CC(=O)CC(C)C; activation energy 64.5 ± 0.4 kcal/mol, energy change +10.3 ± 0.4 kcal/mol  (loss of methane)
4. CCC=C=CC(C)C.O; activation energy 84.8 ± 0.4 kcal/mol, energy change +28.3 ± 0.4 kcal/mol  (loss of water)
5. CC(C)C.CCC=C=O; activation energy 89.6 ± 0.4 kcal/mol, energy change +18.4 ± 0.4 kcal/mol
6. CCC#CCC(C)C.O; activation energy 107.1 ± 0.4 kcal/mol, energy change +26.6 ± 0.4 kcal/mol  (loss of water)
7. CC[C@@H]1C[C@H](C)C[C@H]1O; activation energy 116.2 ± 0.4 kcal/mol, energy change -9.8 ± 0.4 kcal/mol

---

**C[Si](C)(C)C/C(O)=C/S(C)(=O)=O**
1. C=C(O)C=S(C)(=O)O[Si](C)(C)C; activation energy 60.1 ± 0.9 kcal/mol, energy change +22.2 ± 0.8 kcal/mol  ([1,5] shift of a group)
2. C[Si](C)(C)/C=C(\O)C=S(C)(=O)O; activation energy 70.6 ± 0.9 kcal/mol, energy change +48.3 ± 0.8 kcal/mol  ([1,5] hydrogen shift)
3. C/C(=C/S(C)(=O)=O)O[Si](C)(C)C; activation energy 79.7 ± 0.8 kcal/mol, energy change -17.2 ± 0.8 kcal/mol
4. C=C1C(S(C)(=O)=O)C[Si]1(C)C.O; activation energy 116.3 ± 0.9 kcal/mol, energy change +29.6 ± 0.8 kcal/mol  (loss of water)

---

**C/C(O)=C\c1ccncc1**
1. O[C@@H]1C[C@@H]1c1ccncc1; activation energy 78.0 ± 0.7 kcal/mol, energy change +15.9 ± 0.7 kcal/mol
2. C.O=C=Cc1ccncc1; activation energy 92.0 ± 0.7 kcal/mol, energy change +14.6 ± 0.7 kcal/mol  (loss of methane)

---

**C=C(O)CCN**
1. C=C(C)O.C=N; activation energy 50.1 ± 0.4 kcal/mol, energy change +21.3 ± 0.4 kcal/mol
2. CC1(O)CCN1; activation energy 71.3 ± 0.5 kcal/mol, energy change +2.7 ± 0.4 kcal/mol
3. C#CCCN.O; activation energy 83.7 ± 0.4 kcal/mol, energy change +30.0 ± 0.4 kcal/mol  (loss of water)
4. C=C=CCN.O; activation energy 87.8 ± 0.4 kcal/mol, energy change +29.8 ± 0.4 kcal/mol  (loss of water)
5. C=C=O.CCN; activation energy 91.3 ± 0.4 kcal/mol, energy change +17.1 ± 0.4 kcal/mol  (loss of ketene)
6. OC1CCNC1; activation energy 108.8 ± 0.5 kcal/mol, energy change -5.2 ± 0.4 kcal/mol

---

**O=C/C=C(\O)COC(F)(F)F**
1. O=C(/C=C\O)COC(F)(F)F; activation energy 3.2 ± 0.8 kcal/mol, energy change -1.0 ± 0.8 kcal/mol  ([1,5] hydrogen shift)
2. C=C(O)C(F)C=O.O=C(F)F; activation energy 71.3 ± 0.8 kcal/mol, energy change +25.4 ± 0.8 kcal/mol
3. O=CC/C(O)=C/OC(F)(F)F; activation energy 80.4 ± 0.8 kcal/mol, energy change +13.1 ± 0.8 kcal/mol  ([1,3] hydrogen shift)
4. COC(F)(F)F.O=C=CC=O; activation energy 104.5 ± 0.8 kcal/mol, energy change +23.6 ± 0.8 kcal/mol

---

**C=CC/C(O)=C\Cc1ccccc1**
1. C=CC.O=C=CCc1ccccc1; activation energy 44.4 ± 0.5 kcal/mol, energy change +17.0 ± 0.5 kcal/mol  (loss of propene)

---

**C/C(O)=C\Br**
1. CC(=O)CBr; activation energy 54.4 ± 0.3 kcal/mol, energy change -10.9 ± 0.3 kcal/mol  ([1,3] hydrogen shift)
2. CC#CBr.O; activation energy 79.4 ± 0.3 kcal/mol, energy change +33.9 ± 0.4 kcal/mol  (loss of water)
3. C=C(O)CBr; activation energy 83.8 ± 0.4 kcal/mol, energy change -0.9 ± 0.4 kcal/mol  ([1,3] hydrogen shift)
4. C=C=CBr.O; activation energy 85.3 ± 0.4 kcal/mol, energy change +31.1 ± 0.3 kcal/mol  (loss of water)
5. C/C(Br)=C\O; activation energy 89.1 ± 0.4 kcal/mol, energy change +1.9 ± 0.3 kcal/mol
6. Br.OC1=CC1; activation energy 90.8 ± 0.5 kcal/mol, energy change +55.4 ± 0.4 kcal/mol  (loss of hydrogen bromide)
7. C.O=C=CBr; activation energy 92.2 ± 0.4 kcal/mol, energy change +20.7 ± 0.3 kcal/mol  (loss of methane)